Lowest calculated barriers found (gas phase, electronic energies; reactants and products apart; closed-shell steps only)

**C/C(O)=C\C=N.C=C1CC=C1O**
→ CC(=O)/C=C/NCC1=C(O)CC1: activation energy 24 ± 1 kcal/mol   energy change -29 ± 1 kcal/mol
**C1=NOCCC1.N#CCCS**
→ N#CCCSC1CCCON1: activation energy 27 ± 1 kcal/mol   energy change -14 ± 1 kcal/mol
→ SCC=C=NC1CCCON1: activation energy 40 ± 1 kcal/mol   energy change +14 ± 1 kcal/mol
→ N=C(CCS)N1C=CCCO1: activation energy 44 ± 1 kcal/mol   energy change -2 ± 1 kcal/mol
→ N#CCCSN1CCCCO1: activation energy 77 ± 1 kcal/mol   energy change -7 ± 1 kcal/mol
**CN(C)C1CC1.OC1=C[C@H]2O[C@@H]12**
→ CN(C)C1CC1.O=C1C[C@H]2O[C@@H]12: activation energy 9 ± 1 kcal/mol   energy change -27 ± 1 kcal/mol
**C[C@H]1C(=O)[C@H]2C[C@@H]12**
→ C/C=C\CC=C=O: activation energy 28 ± 1 kcal/mol   energy change -3 ± 1 kcal/mol
→ C[C@H]1C(O)=C2C[C@H]21: activation energy 78 ± 1 kcal/mol   energy change +52 ± 1 kcal/mol
→ CC1=C(O)[C@H]2C[C@@H]12: activation energy 81 ± 1 kcal/mol   energy change +24 ± 1 kcal/mol
→ CC(C=O)C1C=C1: activation energy 88 ± 1 kcal/mol   energy change +30 ± 1 kcal/mol
**C[C@H](OCN)[C@@](O)(CN)N=S**
→ C[C@@H]1OCNSN[C@]1(O)CN: activation energy 28 ± 2 kcal/mol   energy change -27 ± 2 kcal/mol
**C/C(CN)=C(\N)C(O)O**
→ C/C(CN)=C(\N)C=O.O: activation energy 29 ± 1 kcal/mol   energy change +6 ± 1 kcal/mol
→ C=C(C)C(N)=C(O)O.N: activation energy 63 ± 1 kcal/mol   energy change +8 ± 1 kcal/mol
→ CC(=C\N)/C(N)=C\O.O: activation energy 75 ± 1 kcal/mol   energy change +16 ± 1 kcal/mol
**CC(=O)C(C)C#CCl**
→ Cc1cc(Cl)oc1C: activation energy 53 ± 1 kcal/mol   energy change -36 ± 1 kcal/mol
→ CC1=C=C(Cl)OC1C: activation energy 57 ± 1 kcal/mol   energy change +26 ± 1 kcal/mol
→ CC1(C)C=C=C(Cl)O1: activation energy 66 ± 1 kcal/mol   energy change +29 ± 1 kcal/mol
→ C/C(O)=C(/C)C#CCl: activation energy 66 ± 1 kcal/mol   energy change +5 ± 1 kcal/mol
→ C=C=O.CC=C=CCl: activation energy 67 ± 1 kcal/mol   energy change +22 ± 1 kcal/mol
→ C=C(O)C(C)C#CCl: activation energy 70 ± 1 kcal/mol   energy change +11 ± 1 kcal/mol
**C/C=C/C(C)(OC)OCC**
→ CC/C=C(/C)OC.CC=O: activation energy 47 ± 1 kcal/mol   energy change +12 ± 1 kcal/mol
→ C=O.CC/C=C(\C)OCC: activation energy 48 ± 1 kcal/mol   energy change +15 ± 1 kcal/mol
→ CC=C=C(C)OCC.CO: activation energy 76 ± 1 kcal/mol   energy change +33 ± 1 kcal/mol
→ C.C/C=C/C(C)=O.CC=O: activation energy 91 ± 1 kcal/mol   energy change +4 ± 1 kcal/mol
→ C=O.CO/C(C)=C\C(C)C: activation energy 93 ± 1 kcal/mol   energy change +19 ± 1 kcal/mol
→ CCO[C@]1(C)OC[C@@H]1CC: activation energy 99 ± 1 kcal/mol   energy change -3 ± 1 kcal/mol
→ CO[C@]1(C)C[C@@H](C)CCO1: activation energy 103 ± 1 kcal/mol   energy change -22 ± 1 kcal/mol
→ C.CC=C=C(OC)OCC: activation energy 110 ± 1 kcal/mol   energy change +38 ± 1 kcal/mol
**O=C(O)C(CP)NO**
→ N=C(CP)C(=O)O.O: activation energy 59 ± 1 kcal/mol   energy change -28 ± 1 kcal/mol
→ O.O=C1ONC1CP: activation energy 59 ± 1 kcal/mol   energy change +20 ± 1 kcal/mol
→ N=CCP.O=C(O)O: activation energy 64 ± 1 kcal/mol   energy change -29 ± 1 kcal/mol
→ ONC(CP)=C(O)O: activation energy 78 ± 1 kcal/mol   energy change +21 ± 1 kcal/mol
→ O=C=O.ONCCP: activation energy 79 ± 1 kcal/mol   energy change -6 ± 1 kcal/mol
**CC(O)/N=C(\O)CN**
→ C/C=N\C(=O)CN.O: activation energy 24 ± 1 kcal/mol   energy change +10 ± 1 kcal/mol
→ C.NCC(=O)/N=C\O: activation energy 62 ± 1 kcal/mol   energy change +1 ± 1 kcal/mol
→ C.NC/C(O)=N/C=O: activation energy 82 ± 1 kcal/mol   energy change +2 ± 1 kcal/mol
**C#CCOCCl.C=COCBr**
→ ClCOC=C=CCCOCBr: activation energy 30 ± 1 kcal/mol   energy change -28 ± 1 kcal/mol
→ CC(C=C=COCCl)OCBr: activation energy 36 ± 1 kcal/mol   energy change -27 ± 1 kcal/mol
→ C#CC(CCOCBr)OCCl: activation energy 95 ± 1 kcal/mol   energy change -23 ± 1 kcal/mol
→ ClCOCC#CCCOCBr: activation energy 98 ± 1 kcal/mol   energy change -25 ± 1 kcal/mol
**O=C(Cl)C#CC1CC1**
→ O=C=C=C(Cl)C1CC1: activation energy 38 ± 1 kcal/mol   energy change +3 ± 1 kcal/mol
→ O=C1C(Cl)=C1C1CC1: activation energy 39 ± 1 kcal/mol   energy change +14 ± 1 kcal/mol
→ Cl.O=C=C=C=C1CC1: activation energy 52 ± 1 kcal/mol   energy change +38 ± 1 kcal/mol
→ ClC1=C=C=CCCO1: activation energy 72 ± 2 kcal/mol   energy change +35 ± 1 kcal/mol
→ OC(Cl)=C=C=C1CC1: activation energy 73 ± 1 kcal/mol   energy change +35 ± 1 kcal/mol
→ O=C(Cl)/C=C1/[C@@H]2C[C@H]12: activation energy 88 ± 2 kcal/mol   energy change +4 ± 1 kcal/mol